[1,2] shift of a group, calculated barrier and reaction energy (gas phase, electronic energies; closed-shell steps only; machine-learned potential)

barrier, reaction energy in kcal/mol
C[C@H]1C(=O)B[C@@]1(C)[SiH3] → CC1[BH-](C#[O+])C1(C)[SiH3]: 1.5 ± 0.6, -22.1 ± 0.6
NC1OCC1=S → [NH2+]=CC1([S-])CO1: 21.8 ± 0.4, 20.7 ± 0.4
NC/C=C\[N+](=O)[O-] → NC/C=C\ON=O: 57.1 ± 0.5, -0.8 ± 0.5
O=[N+]([O-])/C=C\OC(F)(F)F → O=NO/C=C\OC(F)(F)F: 59.1 ± 0.7, -2.8 ± 0.7
C=C[N+](=O)[O-] → C=CON=O: 60.1 ± 0.4, -0.3 ± 0.3
CS/C=C/[N+](=O)[O-] → CS/C=C/ON=O: 61.0 ± 0.5, 2.2 ± 0.5
N#CC/C=C/[N+](=O)[O-] → N#CC/C=C/ON=O: 61.8 ± 0.6, 0.1 ± 0.6
COC/C=C/[N+](=O)[O-] → COC/C=C/ON=O: 62.3 ± 0.6, 1.6 ± 0.6
C#CC/C=C/[N+](=O)[O-] → C#CC/C=C/ON=O: 62.6 ± 0.6, 1.0 ± 0.6
O=[N+]([O-])/C=C\S → O=NO/C=C\S: 64.3 ± 0.5, 1.0 ± 0.4
CC(C)(C)/C=C/[N+](=O)[O-] → CC(C)(C)/C=C/ON=O: 68.4 ± 0.7, 2.1 ± 0.6
COC1=CCC1(O)CN → CO[C][C@H]1C[C@]1(O)CN: 70.7 ± 0.6, 48.4 ± 0.6